Computed reactions and barriers (electronic energies, gas phase; from a machine-learned potential, ±0.9 kJ/mol)

C[O:2]C[CH+][CH3:1] → C[OH+:2]CC=[CH2:1] ([1,4] hydrogen shift): broken C1–H3; formed O2–H3; activation energy 60 kJ/mol; ΔE = -72 kJ/mol